Calculated start, saddle point and product (gas phase, no zero-point energy; ±0.7 kcal/mol)

CNCC(N)(O)O → CNCC(N)=O.O (loss of water)

Reactant (Å):
C 1.598 0.039 1.995
N 0.505 0.424 1.115
C 0.418 -0.412 -0.070
C -0.847 -0.044 -0.824
N -1.092 -0.951 -1.910
O -0.643 1.299 -1.251
O -1.956 -0.116 0.012
H 1.654 0.733 2.831
H 2.571 0.020 1.491
H 1.405 -0.956 2.393
H 0.625 1.382 0.814
H 0.331 -1.453 0.233
H 1.280 -0.317 -0.742
H -0.586 -0.646 -2.728
H -2.080 -0.962 -2.122
H -1.509 1.644 -1.485
H -1.633 0.175 0.877

Transition state (Å), 34 kcal/mol above it:
C 1.500 0.136 1.932
N 0.360 0.266 1.025
C 0.276 -0.662 -0.125
C -1.100 -0.258 -0.682
N -1.370 -0.798 -1.958
O -0.627 1.449 -0.917
O -1.999 -0.264 0.189
H 1.406 0.859 2.737
H 2.417 0.322 1.381
H 1.523 -0.869 2.342
H 0.269 1.180 0.513
H 0.256 -1.691 0.232
H 1.115 -0.486 -0.793
H -0.750 -0.466 -2.681
H -2.330 -0.600 -2.200
H -0.332 1.597 -1.819
H -0.574 0.146 1.457

Product (Å), at -9 kcal/mol:
C 1.485 -0.006 1.713
N 0.229 0.193 1.002
C 0.004 -0.821 -0.014
C -1.451 -0.742 -0.433
N -1.697 -0.779 -1.765
O 0.596 1.900 -1.218
O -2.331 -0.695 0.412
H 1.558 0.709 2.529
H 2.319 0.164 1.033
H 1.583 -1.017 2.127
H 0.413 1.566 -0.322
H 0.182 -1.838 0.358
H 0.678 -0.644 -0.852
H -0.973 -0.503 -2.400
H -2.650 -0.637 -2.049
H 0.641 2.850 -1.139
H -0.549 0.161 1.650

Changing bonds at start, saddle and product (Å; atoms numbered as listed): N2–H11 1.01, 1.05, 1.92; C4–O6 1.42, 1.79, 3.43; O7–H17 0.97, 1.95, 2.33; N2–H17 2.17, 1.04, 1.01; O6–H11 2.43, 1.71, 0.97


COC1C(=O)C=CN1N(C)C → C=NC.COC1N=CCC1=O

Reactant (Å):
C 0.885 -2.479 -0.770
O 0.717 -2.113 0.588
C -0.188 -1.082 0.770
C -0.420 -0.893 2.288
O -0.690 -1.794 3.048
C -0.228 0.527 2.555
C 0.121 1.114 1.391
N 0.286 0.229 0.335
N -0.080 0.621 -0.980
C 0.976 1.432 -1.560
C -1.372 1.296 -1.023
H 1.355 -1.679 -1.343
H 1.523 -3.358 -0.775
H -0.077 -2.720 -1.227
H -1.137 -1.296 0.263
H -0.305 0.996 3.519
H 0.308 2.164 1.219
H 1.106 2.395 -1.049
H 1.910 0.880 -1.513
H 0.726 1.631 -2.601
H -1.362 2.276 -0.528
H -2.123 0.671 -0.547
H -1.651 1.439 -2.065

Transition state (Å), 45 kcal/mol above it:
C 1.606 -2.814 -0.344
O 1.092 -2.169 0.811
C 0.206 -1.146 0.492
C -0.465 -0.656 1.785
O -1.148 -1.303 2.539
C -0.099 0.777 1.866
C 0.884 0.970 0.882
N 0.934 0.023 -0.038
N -0.790 0.736 -1.234
C -0.141 1.881 -1.850
C -1.764 1.072 -0.341
H 2.157 -2.113 -0.971
H 2.269 -3.597 0.007
H 0.792 -3.256 -0.925
H -0.534 -1.468 -0.245
H -0.286 1.394 2.731
H 1.452 1.882 0.745
H -0.059 2.745 -1.181
H 0.844 1.592 -2.203
H -0.750 2.181 -2.705
H -1.237 1.118 0.777
H -2.528 0.310 -0.205
H -2.155 2.092 -0.396

Product (Å), at -8 kcal/mol:
C 1.696 -2.973 -0.634
O 1.116 -2.312 0.478
C 0.636 -1.044 0.153
C -0.142 -0.503 1.362
O -1.153 -0.971 1.812
C 0.625 0.703 1.864
C 1.699 0.804 0.822
N 1.729 -0.096 -0.082
N -1.431 1.259 -0.485
C -1.194 2.170 -1.589
C -2.635 1.025 -0.169
H 2.579 -2.442 -0.991
H 1.972 -3.966 -0.296
H 0.970 -3.055 -1.448
H -0.003 -1.077 -0.735
H 1.034 0.518 2.859
H 2.443 1.594 0.822
H -2.118 2.569 -2.019
H -0.577 2.996 -1.241
H -0.631 1.646 -2.359
H -0.016 1.581 1.916
H -2.838 0.341 0.648
H -3.479 1.487 -0.689

Bond lengths, start to saddle to product (Å; atoms in order): N8–N9 1.42, 2.22, 3.46; C11–H21 1.10, 1.24, 3.39; C6–H21 3.72, 1.61, 1.09